Loss of bromomethane: 4 computed examples (electronic energies, gas phase; products apart; closed-shell steps only; ±0.6 kcal/mol)

reaction energy in kcal/mol
C=C(N)C(Br)(Br)N(C)C>>C=C(N)/C(Br)=N/C.CBr  4
COC(C)(Br)CCS>>CBr.CC(=O)CCS  3
CCN(C)C(C)(C)Br>>CBr.CCN=C(C)C  16
O=C(O)C(S)CBr>>CBr.O=C(O)C=S  28